Lowest calculated barriers found (electronic energies, gas phase; products apart; machine-learned potential, ±0.7 kcal/mol)

From C[C@H]1CCC[C@](C)(Cl)C1=O
1. CC1=CCCC(C)C1=O.Cl; activation energy 54.3 kcal/mol, ΔE = 14.4 kcal/mol
2. C=C1CCCC(C)C1=O.Cl; activation energy 59.1 kcal/mol, ΔE = 21.2 kcal/mol
3. C[C@H]1CCC[C@H](CCl)C1=O; activation energy 71.3 kcal/mol, ΔE = 4.7 kcal/mol
4. C=CCC(C)(Cl)/C(O)=C/C; activation energy 76.9 kcal/mol, ΔE = 33.2 kcal/mol
5. C/C=C/CCC(C)(Cl)C=O; activation energy 82.3 kcal/mol, ΔE = 27.4 kcal/mol

---

From CN(C)C(F)(Br)[SiH](C)C
1. CN(C)[C@](C)(F)[Si@@H](C)Br; activation energy 27.2 kcal/mol, ΔE = -22.3 kcal/mol
2. C/N=C(\F)[SiH](C)C.CBr; activation energy 68.7 kcal/mol, ΔE = 10.8 kcal/mol
3. C.CN([C]F)C[SiH](C)Br; activation energy 78.5 kcal/mol, ΔE = 13.5 kcal/mol